Isomers, calculated energies in kcal/mol (gas phase, electronic energies; best shapes found; from a machine-learned potential)

C[C@H](C#N)C[C@H]1CCOC1=N < CC1=CN=C(N)C(CC=O)C1 < CC1=C=N[C@]2(N)OCC[C@@H]2C1 < C=C[C@@H]1CC(C)=C=N[C@]1(N)O
0.0, 5.0 ± 0.8, 49.4 ± 0.8, 57.2 ± 0.8

---

C[SiH2]O/C=C\CO < O=CC(CO)C[SiH3] < OC/C=C\OC[SiH3]
0.0, 23.2 ± 0.5, 47.3 ± 0.5

---

C=C1CC(C)CN1O < C=CCC/C(C)=N\O < C=CCC/C(C)=N/O < C=CC[N+]([O-])=C(C)C < C=CCN(O)C(=C)C
0.0, 1.5 ± 0.6, 1.6 ± 0.6, 14.3 ± 0.6, 19.9 ± 0.6

---

C[C@]1(S)NCN[C@H]1N < C=NC(C)(S)C(N)N < C=NC(CS)C(N)N < C=[NH+]C(C)([S-])C(N)N
0.0, 7.3 ± 0.6, 10.3 ± 0.6, 23.8 ± 0.6

---

CC1C(=O)NO[Si]1(C)C < CC(=C=O)[Si](C)(C)ON < CC#CO[Si](C)(C)ON < C[Si](C)(ON)C1CC1=O < C[Si](C)(ON)C1=C(O)C1
0.0, 17.3 ± 0.6, 26.7 ± 0.6, 42.6 ± 0.6, 58.7 ± 0.6

---

CC/C(O)=C(\CC)COC=O < CCC(=O)C(C=O)(CC)CO < CCC(=O)[C@]1(CC)CO[C@@H]1O
0.0, 5.3 ± 0.5, 15.4 ± 0.5

---

Fc1ccc(CO/C=C/[SiH3])cc1 < C=C1C=CC(F)=C[C@H]1[C@H]([SiH3])C=O < FC1=C[C@H]2C3=C[C@@H]1[C@H](OC3)[C@H]2[SiH3]
0.0, 15.9 ± 0.8, 68.2 ± 0.9

---

CS(=O)(=O)CO/C=C/c1cccs1 < C=S1(=O)COCC(c2cccs2)O1 < C=S(=O)(O)CO/C=C/c1cccs1 < CS(=O)([O-])=COC/C=C1/C=CC=[S+]1
0.0, 39.4 ± 0.9, 50.5 ± 0.9, 53.8 ± 2.3

---

C=C(C)/C([SiH3])=C\N < CC(C)=C([SiH3])C=N < C[C@H]1C[C@]1([SiH3])C=N < CC1=C([SiH3])C(N)C1
0.0, 0.4 ± 0.5, 10.1 ± 0.5, 11.7 ± 0.5

---

C=C(C)[C@H](F)[C@H](C)S < C/C=C\C(C)(F)CS < C[C@H](S)[C@@H]1C[C@@]1(C)F
0.0, 1.0 ± 0.6, 7.8 ± 0.6